Computed barriers and reaction energies (electronic energies, gas phase; reactants and products apart)

reactant: O[C@H]1NN[C@:1]1([Br:2])[O:3][F:4]
product: O[C@H]1NN[C@:1]1([O:3][Br:2])[F:4]
bonds: broken C1–Br2, O3–F4; formed C1–F4, Br2–O3
barrier: 53 ± 3 kJ/mol
reaction energy: -202 ± 2 kJ/mol

reactant: O[C@H:1]1N[NH:2][C@:3]1(Br)[O:4][F:5]
product: O/[CH:1]=[NH+]/[N:2]=[C:3](\Br)[O-:4].[FH:5]
bonds: broken C1–C3, N2–H6, O4–F5; formed F5–H6
barrier: 56 ± 2 kJ/mol
reaction energy: -346 ± 2 kJ/mol

reactant: O[C@H:1]1NN[C@:2]1(Br)[O:3][F:4]
product: O[C:1]NN[C:2](Br)=[O:3].[FH:4]
bonds: broken C1–C2, C1–H5, O3–F4; formed F4–H5
barrier: 102 ± 9 kJ/mol
reaction energy: -335 ± 2 kJ/mol

reactant: C(=C1OCOCC1=[CH2:2])=[CH2:1]
product: C(C1=C([CH3:2])COCO1)#[CH:1]
bonds: broken C1–H3; formed C2–H3
barrier: 182 ± 2 kJ/mol
reaction energy: -31 ± 2 kJ/mol

reactant: C=C=C1O[CH2:1][O:2][CH2:3]C1=[CH2:4]
product: C=C=C(O[CH:1]=[O:2])C(=[CH2:3])[CH3:4]
bonds: broken C1–H5, O2–C3; formed C4–H5
barrier: 244 ± 2 kJ/mol
reaction energy: -73 ± 2 kJ/mol

reactant: C=C1CO[CH2:4][O:3][C:2]1=C=[CH2:1]
product: C=C(CO[CH:4]=[O:3])[C:2]#C[CH3:1]
bonds: broken C2–O3, C4–H5; formed C1–H5
barrier: 298 ± 2 kJ/mol
reaction energy: -90 ± 2 kJ/mol

reactant: C=C1CO[CH2:3][O:2]C1=[C:1]=C
product: C=C1CO[CH2:3][C:1](=C)C1=[O:2]
bonds: broken O2–C3; formed C1–C3
barrier: 313 ± 9 kJ/mol
reaction energy: -136 ± 2 kJ/mol

reactant: C(=[CH2:1])=[C:2]1OCOC[C:3]1=[CH2:4]
product: C([CH3:1])#[C:2]OCOC[C:3]#[CH:4]
bonds: broken C2–C3, C4–H5; formed C1–H5
barrier: 313 ± 2 kJ/mol
reaction energy: +176 ± 2 kJ/mol

reactant: S/[CH:4]=C/[S:3][CH2:2][PH2:1]
product: S[CH2:4]C=[S:3].[PH:1]=[CH2:2]
bonds: broken P1–H5, C2–S3; formed C4–H5
barrier: 160 ± 2 kJ/mol
reaction energy: +97 ± 2 kJ/mol

reactant: PCS/[CH:1]=C/[SH:2]
product: PCS[CH2:1]C=[S:2]
bonds: broken S2–H3; formed C1–H3
barrier: 243 ± 2 kJ/mol
reaction energy: 0 ± 2 kJ/mol

reactant: S/C=C/[S:3][CH2:2][PH2:1]
product: S/C=C/[SH:3].[PH:1]=[CH2:2]
bonds: broken P1–H4, C2–S3; formed S3–H4
barrier: 246 ± 2 kJ/mol
reaction energy: +101 ± 2 kJ/mol

reactant: S/[CH:3]=[CH:2]/SC[PH2:1]
product: S[CH2:3][CH:2]1SC[PH:1]1
bonds: broken P1–H4; formed P1–C2, C3–H4
barrier: 307 ± 2 kJ/mol
reaction energy: -40 ± 2 kJ/mol

reactant: FC1O[C:4]1=[CH2:3].O=CC[C:1]#C[OH:2]
product: O=CC[C:1](=C=[O:2])[C@:4]1([CH3:3])O[C@H]1F
bonds: broken O2–H5; formed C1–C4, H5–C3
barrier: 73 ± 3 kJ/mol
reaction energy: -282 ± 3 kJ/mol

reactant: FC1O[C:4]1=[CH2:3].O=C[CH2:1]C#[C:2]O
product: O=C[CH:1]=C=[C:2](O)[C@@:4]1([CH3:3])O[C@@H]1F
bonds: broken C1–H5; formed C2–C4, H5–C3
barrier: 132 ± 3 kJ/mol
reaction energy: -213 ± 3 kJ/mol

reactant: FC1OC1=[CH2:3].O=CC[C:1]#C[OH:2]
product: FC1OC1=[CH2:3].O=CC[CH:1]=C=[O:2]
bonds: broken O2–H4, C3–H5; formed C1–H5, H4–C3
barrier: 140 ± 4 kJ/mol
reaction energy: -130 ± 3 kJ/mol

reactant: C[C:1](O)([OH:2])[N:3]=C=[CH:4]F
product: C[C:1](O)=[O:2].F[CH2:4]C#[N:3]
bonds: broken C1–N3, O2–H5; formed C4–H5
barrier: 77 ± 2 kJ/mol
reaction energy: -136 ± 2 kJ/mol

reactant: O[C:2](O)([CH3:1])[N:3]=C=[CH:4]F
product: F[CH2:4]C#[N:3].O[C:2](O)=[CH2:1]
bonds: broken C1–H5, C2–N3; formed C4–H5
barrier: 145 ± 2 kJ/mol
reaction energy: -24 ± 2 kJ/mol

reactant: C[C:1](O)([OH:2])[N:3]=C=CF
product: C[C:1](O)=[O:2].FC=C=[NH:3]
bonds: broken C1–N3, O2–H4; formed N3–H4
barrier: 155 ± 2 kJ/mol
reaction energy: -9 ± 2 kJ/mol

reactant: C[C:1](N=C=CF)([OH:2])[OH:3]
product: C[C:1](N=C=CF)=[O:2].[OH2:3]
bonds: broken C1–O3, O2–H4; formed O3–H4
barrier: 185 ± 2 kJ/mol
reaction energy: +25 ± 2 kJ/mol